Calculated reactions (gas phase, no zero-point energy; products apart; from a machine-learned potential)

O=[C:1]1[O:2][C@H:3]2CC[C@@:4]12Br → O=[C:1]=[C:4](Br)CC[CH:3]=[O:2] (rearrangement): broken C1–O2, C3–C4; ΔE 5.1 ± 0.6 kcal/mol, Ea = 38.7 ± 0.6 kcal/mol

O=[C:1]1[O:2][C@H:3]2CC[C@@:4]12Br → Br[C:4]1=[CH:3]CC1.O=[C:1]=[O:2] (retro-[2+2] cycloaddition): broken C1–C4, O2–C3; ΔE -12.5 ± 0.6 kcal/mol, Ea = 43.7 ± 0.6 kcal/mol

O=[C:1]1[O:2][C@H]2C[CH2:3][C@:4]21Br → O=[C:1]1[CH2:3]C[C@@H]2[O:2][C@@:4]21Br (rearrangement): broken C1–O2, C3–C4; formed C1–C3, O2–C4; ΔE 0.8 ± 0.6 kcal/mol, Ea = 80.3 ± 0.6 kcal/mol

C[CH:4]=C=[C:3]=C(Cl)[C:2]#[CH:1] → C[C:4]#C[C:3]1=C(Cl)[C:2]1=[CH2:1] (rearrangement): broken C4–H5; formed C1–H5, C2–C3; ΔE 8.8 ± 0.6 kcal/mol, Ea = 47.0 ± 0.6 kcal/mol

C1OC1[C:3](C([CH3:1])=[S:2])=[NH:4] → C1O[C@H]1[C@@:3]1([NH2:4])C(=[CH2:1])[S:2]1 (rearrangement): broken C1–H5; formed S2–C3, N4–H5; ΔE 11.2 ± 0.6 kcal/mol, Ea = 41.9 ± 0.6 kcal/mol

C[C:1](C(C1CO1)=[NH:3])=[S:2] → C[C@@:1]1([SH:2])C([C@H]2CO2)=[N:3]1 (rearrangement): broken N3–H4; formed C1–N3, S2–H4; ΔE 27.1 ± 0.6 kcal/mol, Ea = 57.9 ± 2.1 kcal/mol

CC(=S)C(=N)[CH:1]1[CH2:2][O:3]1 → CC(=S)C(=N)[C:1]([CH3:2])=[O:3] (rearrangement): broken C1–H4, C2–O3; formed C2–H4; ΔE -23.5 ± 0.6 kcal/mol, Ea = 59.4 ± 2.1 kcal/mol

N=C(C([CH3:1])=[S:2])C1CO1 → N=C(C(=[CH2:1])[SH:2])C1CO1 ([1,3] hydrogen shift): broken C1–H3; formed S2–H3; ΔE 2.6 ± 0.6 kcal/mol, Ea = 65.3 ± 0.6 kcal/mol

CC1=C(O)C=C[NH:1][O:2]1 → CC(/C(O)=C\C=[NH:1])=[O:2] (ring opening): broken N1–O2; ΔE -46.3 ± 0.6 kcal/mol, Ea = 10.3 ± 0.6 kcal/mol

C[C:1]1=C(O)C=[CH:2][NH:3]O1 → C[C:1]12O[N:3]1[CH2:2]C=C2O (rearrangement): broken N3–H4; formed C1–N3, C2–H4; ΔE -2.4 ± 0.6 kcal/mol, Ea = 61.7 ± 0.6 kcal/mol

CC[Si@@]1(F)PCC[C@@:1]1([CH3:2])[Cl:3] → CC[Si]1(F)PCC[C:1]1=[CH2:2].[ClH:3] (loss of hydrogen chloride): broken C1–Cl3, C2–H4; formed Cl3–H4; ΔE 21.2 ± 0.7 kcal/mol, Ea = 48.3 ± 0.7 kcal/mol

CC[Si@@]1(F)PC[CH2:1][C@@:2]1(C)[Cl:3] → CC[Si]1(F)PC[CH:1]=[C:2]1C.[ClH:3] (loss of hydrogen chloride): broken C1–H4, C2–Cl3; formed Cl3–H4; ΔE 15.9 ± 0.7 kcal/mol, Ea = 53.6 ± 0.7 kcal/mol

CC[Si@@:1]1(F)[PH:2]CC[C@@:3]1(C)Cl → CC/[Si:1](F)=[P:2]\CC[CH:3](C)Cl (rearrangement): broken Si1–C3, P2–H4; formed C3–H4; ΔE 30.6 ± 0.7 kcal/mol, Ea = 79.9 ± 0.7 kcal/mol

C[CH2:1][Si@@:2]1(F)PCC[C@@:3]1(C)Cl → C/[CH:1]=[Si:2](/F)PCC[CH:3](C)Cl (rearrangement): broken C1–H4, Si2–C3; formed C3–H4; ΔE 50.4 ± 0.7 kcal/mol, Ea = 93.4 ± 0.7 kcal/mol

C[C@@]1(Cl)CC[PH:3][Si@:2]1(F)[CH2:1]C → CC1(Cl)CC[P:3]=[Si:2]1F.C[CH3:1] (loss of ethane): broken C1–Si2, P3–H4; formed C1–H4; ΔE 41.8 ± 0.7 kcal/mol, Ea = 94.0 ± 0.8 kcal/mol

O=[C:2]=N/C(=C\[CH3:1])CS → O=[CH:2]/N=C(\C=[CH2:1])CS ([1,5] hydrogen shift): broken C1–H3; formed C2–H3; ΔE 19.8 ± 0.6 kcal/mol, Ea = 48.0 ± 0.6 kcal/mol

C/[CH:1]=C(/CS)N=[C:2]=O → C[CH:1]1C(CS)=N[C:2]1=O (ring closure (ring of 4)): formed C1–C2; ΔE 17.8 ± 0.6 kcal/mol, Ea = 48.2 ± 0.6 kcal/mol

C/[CH:1]=[C:2](/C[SH:3])N=C=O → C[CH2:1][C:2]1(N=C=O)C[S:3]1 (rearrangement): broken S3–H4; formed C1–H4, C2–S3; ΔE 1.3 ± 0.6 kcal/mol, Ea = 53.8 ± 0.6 kcal/mol

C/C=C(/C[SH:1])N=[C:2]=[O:3] → C/C=C1/C[S:1][C:2]([OH:3])=N1 (rearrangement): broken S1–H4; formed S1–C2, O3–H4; ΔE -1.9 ± 0.6 kcal/mol, Ea = 55.1 ± 0.6 kcal/mol

C/C=C(/C[SH:1])[N:2]=[C:3]=O → C/C=C1/C[S:1][C:3](=O)[NH:2]1 (rearrangement): broken S1–H4; formed S1–C3, N2–H4; ΔE -14.2 ± 0.6 kcal/mol, Ea = 59.2 ± 0.6 kcal/mol

SC/C(=C/[CH3:1])N=[C:2]=[O:3] → SCC1=C[CH2:1][C:2]([OH:3])=N1 (rearrangement): broken C1–H4; formed C1–C2, O3–H4; ΔE 1.5 ± 0.6 kcal/mol, Ea = 84.5 ± 0.6 kcal/mol

CN[C:1]1=[N:2][CH2:3]C=C[O:4]1 → C(C=[O:4])=[CH2:3].CN[C:1]#[N:2] (retro-[4+2] cycloaddition): broken C1–O4, N2–C3; ΔE 24.9 ± 0.6 kcal/mol, Ea = 47.1 ± 0.6 kcal/mol

C[NH:1]C1=[N:2]CC=CO1 → C/[N:1]=C1\OC=CC[NH:2]1 ([1,3] hydrogen shift): broken N1–H3; formed N2–H3; ΔE 4.7 ± 0.6 kcal/mol, Ea = 48.3 ± 0.6 kcal/mol

CN[C:1]1=N[CH2:2][CH:3]=[CH:4]O1 → CN[C@:1]12N=[CH:2][CH2:3][C@H:4]1O2 (rearrangement): broken C2–H5; formed C1–C4, C3–H5; ΔE 20.0 ± 0.6 kcal/mol, Ea = 75.3 ± 0.6 kcal/mol

C[NH:1]C1=[N:2]C[CH:3]=[CH:4]O1 → C/[N:1]=C1/O[CH2:4][CH:3]2C[N:2]12 (rearrangement): broken N1–H5; formed N2–C3, C4–H5; ΔE 22.0 ± 0.6 kcal/mol, Ea = 93.1 ± 0.6 kcal/mol

CN[C:1]1=N[CH2:2]C=CO1 → CN[CH:1]1N=[CH:2]C=CO1 ([1,3] hydrogen shift): broken C2–H3; formed C1–H3; ΔE 9.6 ± 0.6 kcal/mol, Ea = 93.2 ± 0.6 kcal/mol

C[NH:1][C:2]1(C)C[N:3]1[C:4](C)(C)[OH:5] → C[C:2]1=[N:3]C1.C[C:4](C)=[O:5].C[NH2:1] (fragmentation): broken N1–C2, N3–C4, O5–H6; formed N1–H6; ΔE 36.0 ± 0.7 kcal/mol, Ea = 43.2 ± 0.7 kcal/mol

CNC1(C)C[N:1]1[C:2](C)(C)[OH:3] → CNC1(C)C[NH:1]1.C[C:2](C)=[O:3] (loss of acetone): broken N1–C2, O3–H4; formed N1–H4; ΔE 11.3 ± 0.7 kcal/mol, Ea = 44.0 ± 0.7 kcal/mol

CN[C:1]1(C)N(C(C)(C)O)[CH2:2]1 → CN/[C:1](C)=[N+](/C(C)(C)O)[CH2-:2] (ring opening): broken C1–C2; ΔE 34.9 ± 0.8 kcal/mol, Ea = 46.3 ± 0.7 kcal/mol

CNC1(C)[CH2:1][N:2]1[C:3](C)(C)[OH:4] → CNC(C)([CH2:1][OH:4])[N:2]=[C:3](C)C (rearrangement): broken C1–N2, C3–O4; formed C1–O4; ΔE -6.8 ± 0.7 kcal/mol, Ea = 64.3 ± 0.7 kcal/mol

CNC1(C)CN1[C:1](C)([CH3:2])[OH:3] → CNC1(C)CN1[C:1](C)=[O:3].[CH4:2] (loss of methane): broken C1–C2, O3–H4; formed C2–H4; ΔE 0.7 ± 0.7 kcal/mol, Ea = 86.6 ± 0.7 kcal/mol